Isomers by computed energy, kJ/mol (electronic energies, gas phase; best shapes found)

isomer,energy
Cc1ccc(C)c(N=O)n1,0
CC1=C[C@@H]2C[C@@H]2N=C1N=O,158 ± 3
CC1=CC2ON=C1N=C2C,296 ± 9